[1,3] hydrogen shift: 6 computed examples (gas phase, no zero-point energy; from a machine-learned potential, ±0.6 kcal/mol)

reaction energy, barrier in kcal/mol
- [BH3-]/[NH+]=C/CN(C)C → BNCCN(C)C: -27.9, 29.6
- COS(=O)(=O)O → C[OH+]S(=O)(=O)[O-]: +15.2, 37.9
- CC1CNC(F)=C=C1O → CC1CNC(F)=CC1=O: -46.0, 21.9
- C#CCCOS(=O)(=O)O → C#CCC[OH+]S(=O)(=O)[O-]: +13.9, 37.5
- O=C(S)C1(O)CS1 → OC(=S)C1(O)CS1: +2.2, 32.9
- CCC(C)(C(=N)S)C(=O)S → CCC(C)(C(=O)S)C(N)=S: -12.3, 27.7